Calculated reactions and barriers (gas phase, no zero-point energy; products apart; closed-shell steps only; from a machine-learned potential)

CC1([N:1]=O)C=CC[PH:2]1>>CC12C=CC[P:2]1[NH+:1]2[O-]
broken P2-H3; formed N1-P2, N1-H3
barrier 24 ± 1 kcal/mol, ΔE 12 ± 1 kcal/mol

C[C:1]1([N:2]=O)C=CC[PH:3]1>>C[CH:1]1C=CC[P:3]1[N:2]=O
broken C1-N2, P3-H4; formed C1-H4, N2-P3
barrier 52 ± 1 kcal/mol, ΔE -6 ± 2 kcal/mol

C[C:1]1([N:2]=O)C=[CH:3]C[PH:4]1>>C[C:1]1=C[CH2:3]C[P:4]1[N:2]=O
broken C1-N2, P4-H5; formed N2-P4, C3-H5
barrier 63 ± 1 kcal/mol, ΔE -7 ± 2 kcal/mol

---

CC1(C[OH:1])CO[CH:2]=[N:3]1>>C[C@]12CO[C@H:2]([O:1]C1)[NH:3]2
broken O1-H4; formed O1-C2, N3-H4
barrier 54 ± 1 kcal/mol, ΔE 7 ± 1 kcal/mol

C[C:1]1([CH2:2][OH:3])CO[CH:4]=N1>>C[C:1]1=N[CH2:4]OC1.[CH2:2]=[O:3]
broken C1-C2, O3-H5; formed C4-H5
barrier 64 ± 1 kcal/mol, ΔE 29 ± 1 kcal/mol

C[C:1]1([CH2:2]O)N=C[O:4][CH2:3]1>>C/[C:1](=N/C=[O:4])[CH2:3][CH2:2]O
broken C1-C2, C3-O4; formed C2-C3
barrier 71 ± 1 kcal/mol, ΔE 5 ± 1 kcal/mol

OC[C:2]1([CH3:1])N=C[O:4][CH2:3]1>>OC/[C:2](=N/C=[O:4])[CH2:3][CH3:1]
broken C1-C2, C3-O4; formed C1-C3
barrier 71 ± 1 kcal/mol, ΔE 4 ± 1 kcal/mol

C[C:1]1([CH2:2][OH:3])N=CO[CH2:4]1>>C[C:1]1([OH:3])N=CO[CH2:4][CH2:2]1
broken C1-C4, C2-O3; formed C1-O3, C2-C4
barrier 101 ± 1 kcal/mol, ΔE -4 ± 1 kcal/mol

C[C:1]1([CH2:2][OH:3])COC=N1>>C[CH:1]1COC=N1.[CH2:2]=[O:3]
broken C1-C2, O3-H4; formed C1-H4
barrier 104 ± 1 kcal/mol, ΔE 24 ± 1 kcal/mol

---

N[C@@:3]12CC[C@@H:2](C1=[CH2:1])[CH2:4]2>>N[C:3]1=C([CH3:1])[C:2](=[CH2:4])CC1
broken C2-H5, C3-C4; formed C1-H5
barrier 76 ± 1 kcal/mol, ΔE -26 ± 1 kcal/mol

C=C1[C@H]2C[CH2:1][C@:2]1([NH2:3])C2>>C=C1C(C[CH3:1])C[C:2]1=[NH:3]
broken C1-C2, N3-H4; formed C1-H4
barrier 80 ± 2 kcal/mol, ΔE 1 ± 1 kcal/mol

C=C1[C@H]2CC[C@:1]1([NH2:2])[CH2:3]2>>C=C1C([CH3:3])CC[C:1]1=[NH:2]
broken C1-C3, N2-H4; formed C3-H4
barrier 81 ± 1 kcal/mol, ΔE -21 ± 1 kcal/mol

C=[C:1]1[C@H]2CC[C@:2]1([NH2:3])C2>>C=[CH:1]C1CC[C:2](=[NH:3])C1
broken C1-C2, N3-H4; formed C1-H4
barrier 85 ± 1 kcal/mol, ΔE -17 ± 1 kcal/mol

---

Cl[C:1]12[CH-][S+:2]1[O:3]2>>Cl[C:1](C=[S:2])=[O:3]
broken C1-S2, S2-O3
barrier 23 ± 2 kcal/mol, ΔE -33 ± 1 kcal/mol

O1[C:2]2([Cl:1])[CH-:3][S+:4]12>>O1/[C:2](=[CH:3]\[Cl:1])[S:4]1
broken Cl1-C2, C3-S4; formed Cl1-C3
barrier 85 ± 1 kcal/mol, ΔE 13 ± 1 kcal/mol